Easiest reactions found, calculated (gas phase, no zero-point energy; products apart; machine-learned potential)

CC(N)(O)C=S
→ CC(=O)C=S.N: Ea = 39 ± 1 kcal/mol, reaction energy +11 ± 1 kcal/mol  (loss of ammonia)
→ C[C@]1(O)N[C@@H]1S: Ea = 48 ± 1 kcal/mol, reaction energy +15 ± 1 kcal/mol
→ CC(N)=O.[CH]S: Ea = 53 ± 1 kcal/mol, reaction energy +51 ± 1 kcal/mol
→ C/C(N)=C/SO: Ea = 55 ± 1 kcal/mol, reaction energy +7 ± 1 kcal/mol  ([1,3] shift of a group)
→ CC(=N)C=S.O: Ea = 59 ± 1 kcal/mol, reaction energy +12 ± 1 kcal/mol  (loss of water)
→ CC1(O)CSN1: Ea = 69 ± 2 kcal/mol, reaction energy +12 ± 1 kcal/mol

O=C(NF)NC(F)(F)F
→ O/C(=N/F)NC(F)(F)F: Ea = 47 ± 1 kcal/mol, reaction energy +7 ± 1 kcal/mol  ([1,3] hydrogen shift)
→ O/C(=N/C(F)(F)F)NF: Ea = 48 ± 1 kcal/mol, reaction energy +13 ± 1 kcal/mol  ([1,3] hydrogen shift)
→ NF.O=C=NC(F)(F)F: Ea = 48 ± 1 kcal/mol, reaction energy +19 ± 1 kcal/mol
→ NC(F)(F)F.O=C=NF: Ea = 51 ± 1 kcal/mol, reaction energy +30 ± 1 kcal/mol
→ F.O=C(N=C(F)F)NF: Ea = 65 ± 1 kcal/mol, reaction energy +28 ± 1 kcal/mol  (loss of hydrogen fluoride)
→ N=C(F)F.O=C(F)NF: Ea = 77 ± 1 kcal/mol, reaction energy +28 ± 1 kcal/mol